Isomers by computed energy, kJ/mol (gas phase, electronic energies; best shapes found; from a machine-learned potential)

C=C1CN(C)CC1N  0
C=C(C=N)CN(C)C  42 ± 2
CN1CC(C)(C=N)C1  52 ± 2
CN(C)C1(C=N)CC1  73 ± 2

CC(CC#CCCO)C(=O)Br  0
C=C=C1CCO[C@H](C)[C@@H](Br)O1  96 ± 3
C=C=C(CCO)O/C(Br)=C/C  134 ± 3
C#C[C@]1(CCO)O[C@]1(Br)CC  134 ± 3

CCC1=C(C(=O)F)CCO1  0
C/C=C(/C(=O)F)C(=O)CC  17 ± 3
C=C/C(C(=O)F)=C(\O)CC  46 ± 3
C/C=C(O)/C(=C\C)C(=O)F  59 ± 3
CCC1=C(C(=O)F)C(C)O1  83 ± 3

CC(=S)OCC=O  0
S=C1COCCO1  28 ± 2
C=COSC(C)=O  56 ± 2
C=C1OC(C)OS1  63 ± 2
C=C1OCCOS1  106 ± 2
C=COSC(=C)O  131 ± 2
C=COC(=C)SO  137 ± 2
[C]1COCCOS1  211 ± 2

N#CC[C@H]1O[C@H](F)[C@@H]1F  0
C[C@H]1O[C@H](F)[C@@]1(F)C#N  14 ± 3
N=C1C[C@H]2O[C@@H]1C2(F)F  55 ± 3
N=C1C=C[C@@]1(F)[C@H](O)F  58 ± 3
N=C1C[C@H]2O[C@H](F)[C@@]12F  101 ± 3

C/P=C1\CCNC1  0
C/P=C1/CCNC1  0
C=NC/C(C)=P/C  49 ± 2
C=NCC(=C)PC  60 ± 2
C=[NH+]CC(=C)[P-]C  221 ± 9

CC(C)(C(=O)Cl)C(=S)Cl  0
CC1(C)C(=O)SC1(Cl)Cl  1 ± 3
C[C@]1(C(=O)Cl)S[C@]1(C)Cl  7 ± 3
CC(C)(Cl)C(=S)C(=O)Cl  20 ± 3
CC(=O)C(C)(Cl)C(=S)Cl  34 ± 3

C[C@H]1CO[SiH2][C@@H](C)O1  0
C[C@@H](C=O)O[C@H](C)[SiH3]  171 ± 2
C/C(=C\O)OC(C)[SiH3]  206 ± 2

CC/C(=C/C(=S)SCl)C(=O)S  0
CCC1C=C(SCl)SOC1=S  65 ± 3
CCC1=C([S-])OSC([SH+]Cl)=C1  164 ± 3
CCC1=C[C@]2(SCl)SO[C@]12S  181 ± 3
CCC1=C[C-]2[S+](Cl)SOC12S  238 ± 3

OC1CN=C=NC1  0
C1N=C2NCC1O2  120 ± 2
[O-]C1CN=C=[NH+]C1  178 ± 2